Loss of propene, calculated (gas phase, no zero-point energy; closed-shell steps only; machine-learned potential, ±0.6 kcal/mol)

barrier in kcal/mol
CB1CCS/C1=N/OC(C)C → C=CC.CB1CCSC1N=O: 60.6
CC(C)CC(=O)/C=C/CC(=O)O → C=C(O)/C=C/CC(=O)O.C=CC: 62.5
C=C(C)C(N)(N)C1CO1 → C=CC.N=C(N)C1CO1: 79.4
C=CCC(C)(O)C#N → C=CC.CC(=O)C#N: 46.5
C=C(C)C(C)(O)C#N → C=CC.CC(=O)C#N: 91.0
CB1CCS/C1=N/OC(C)C → C=CC.CB1CCS/C1=N/O: 70.3
C=CCC(=O)/C=C\S → C=CC.O=C=C=CS: 77.0
C=C(C)O/C(=C\C)SCC → C=CC.C=CC(=O)SCC: 64.7
C=CCC(O)(C#N)C(C)(C)C → C=CC.CC(C)(C)C(=O)C#N: 44.5
C=C=C(C(C)C)C(N)O → C=CC.CC#CC(N)O: 61.3
CC(C)C(O)(C#N)CO → C=CC.N=C=C(O)CO: 74.8
CCCC1C=C(N)C=NC1=O → C=CC.NC1C=CC(=O)N=C1: 56.2